Calculated start, saddle point and product (gas phase, no zero-point energy; ±0.7 kcal/mol)

CCB/C(C(=O)O)=C(/C)Cl → C=C(Cl)C(BCC)=C(O)O ([1,5] hydrogen shift)

Reactant (Å):
C 2.062 1.113 -0.386
C 1.084 1.872 0.504
B -0.267 1.179 0.854
C -0.729 -0.167 0.179
C -1.503 -0.077 -1.076
O -1.986 -0.952 -1.747
O -1.621 1.233 -1.417
C -0.423 -1.344 0.737
C -0.729 -2.739 0.322
Cl 0.499 -1.233 2.221
H 1.608 0.867 -1.347
H 2.961 1.694 -0.584
H 2.367 0.176 0.081
H 1.560 2.187 1.438
H 0.788 2.820 0.032
H -1.009 1.697 1.633
H -2.140 1.262 -2.230
H 0.199 -3.285 0.158
H -1.321 -2.737 -0.585
H -1.270 -3.245 1.121

Transition state (Å), 36.0 kcal/mol above it:
C 2.269 1.499 -0.313
C 1.213 1.706 0.795
B -0.162 1.314 0.151
C -0.702 -0.115 0.057
C -1.772 -0.426 -0.841
O -2.261 -1.579 -1.032
O -2.367 0.580 -1.474
C -0.302 -1.237 0.822
C -0.440 -2.565 0.411
Cl 0.131 -0.981 2.480
H 2.019 2.061 -1.214
H 3.254 1.824 0.019
H 2.339 0.448 -0.590
H 1.501 1.119 1.663
H 1.220 2.757 1.091
H -0.732 2.150 -0.478
H -3.079 0.189 -1.996
H -0.046 -2.796 -0.575
H -1.624 -2.283 -0.223
H -0.329 -3.344 1.151

Product (Å), at 16.9 kcal/mol:
C 2.384 1.367 -0.469
C 1.296 1.502 0.614
B -0.098 1.249 -0.058
C -0.845 -0.071 0.071
C -2.012 -0.307 -0.594
O -2.709 -1.448 -0.555
O -2.609 0.594 -1.366
C -0.352 -1.182 0.910
C 0.144 -2.343 0.473
Cl -0.470 -0.926 2.636
H 2.209 2.058 -1.293
H 3.373 1.574 -0.062
H 2.402 0.357 -0.882
H 1.513 0.808 1.428
H 1.343 2.512 1.027
H -0.553 2.085 -0.778
H -3.397 0.187 -1.739
H 0.253 -2.499 -0.591
H -2.212 -2.083 -0.021
H 0.471 -3.115 1.152

Changing bonds at start, saddle and product (Å; atoms numbered as listed): C9–H19 1.08, 1.37, 2.42; O6–H19 2.23, 1.25, 0.97